Computed reactant, transition state and product (electronic energies, gas phase; ±0.6 kcal/mol)

COCC(O)OCN → COCC=O.NCO

Start (Å)
C 1.42 2.71 0.45
O 0.89 1.43 0.67
C 1.16 0.57 -0.40
C 0.52 -0.77 -0.13
O 0.98 -1.75 -1.03
O -0.86 -0.60 -0.21
C -1.60 -1.67 0.41
N -3.00 -1.44 0.34
H 0.97 3.18 -0.43
H 1.18 3.32 1.33
H 2.50 2.68 0.32
H 2.24 0.42 -0.51
H 0.77 0.97 -1.34
H 0.81 -1.13 0.86
H 0.66 -1.50 -1.90
H -1.36 -2.61 -0.09
H -1.29 -1.73 1.45
H -3.23 -0.55 0.76
H -3.31 -1.41 -0.62

Saddle point (Å), 44.2 kcal/mol above the start
C 1.47 2.45 0.89
O 0.99 1.13 0.79
C 1.35 0.54 -0.43
C 0.78 -0.85 -0.48
O 0.90 -1.53 -1.60
O -0.82 -0.65 -0.62
C -1.62 -1.37 0.37
N -3.00 -1.36 0.06
H 1.07 3.08 0.10
H 1.15 2.84 1.85
H 2.57 2.47 0.84
H 2.44 0.45 -0.52
H 0.98 1.11 -1.29
H 0.90 -1.38 0.48
H -0.43 -1.28 -1.49
H -1.26 -2.40 0.41
H -1.44 -0.87 1.31
H -3.37 -0.43 0.01
H -3.21 -1.85 -0.80

Product (Å), 10.4 kcal/mol from the start
C 1.75 2.11 1.17
O 1.53 0.73 1.00
C 1.76 0.32 -0.32
C 1.42 -1.14 -0.42
O 1.53 -1.79 -1.43
O -1.29 -0.27 -0.92
C -2.04 -0.93 0.10
N -3.44 -1.07 -0.15
H 1.09 2.70 0.53
H 1.56 2.34 2.21
H 2.79 2.37 0.92
H 2.82 0.46 -0.60
H 1.14 0.86 -1.03
H 1.05 -1.59 0.52
H -1.21 -0.87 -1.67
H -1.63 -1.92 0.29
H -1.89 -0.32 0.99
H -3.86 -0.17 -0.36
H -3.63 -1.69 -0.92

Bond lengths, start to saddle to product (Å; atoms in order): C4-O6 1.39, 1.62, 2.89; O5-H15 0.96, 1.36, 2.89; O6-H15 2.45, 1.14, 0.96


CC/C(SNN)=C(/C)N → CCC(=S)C(C)N.N=N

Start (Å)
C -0.29 -1.87 -1.92
C 0.62 -1.06 -1.01
C -0.15 -0.23 -0.01
S -0.65 -1.03 1.47
N 0.81 -1.17 2.36
N 1.52 0.03 2.62
C -0.53 1.04 -0.28
C -1.28 1.95 0.64
N -0.18 1.66 -1.48
H -0.94 -1.21 -2.51
H -0.93 -2.52 -1.33
H 0.28 -2.49 -2.61
H 1.28 -1.74 -0.46
H 1.29 -0.42 -1.59
H 1.45 -1.80 1.89
H 1.05 0.49 3.39
H 1.44 0.65 1.81
H -1.43 1.49 1.61
H -0.74 2.88 0.76
H -2.26 2.19 0.22
H 0.03 1.06 -2.25
H -0.76 2.44 -1.74

Saddle point (Å), 38.9 kcal/mol above the start
C -0.51 -1.72 -2.08
C 0.46 -1.38 -0.95
C -0.24 -0.60 0.14
S -0.73 -1.37 1.53
N 1.32 -0.52 2.54
N 1.46 0.69 2.13
C -0.20 0.84 0.09
C -1.24 1.66 0.81
N 0.29 1.49 -1.09
H -0.97 -0.83 -2.51
H -1.32 -2.35 -1.70
H -0.00 -2.26 -2.88
H 0.84 -2.30 -0.52
H 1.31 -0.82 -1.34
H 1.85 -1.12 1.90
H 0.92 1.28 2.77
H 0.80 0.85 0.94
H -1.51 1.21 1.76
H -0.85 2.67 0.99
H -2.14 1.74 0.20
H 0.35 0.89 -1.90
H -0.24 2.31 -1.31

Product (Å), 15.0 kcal/mol from the start
C 0.49 -1.73 -2.05
C 0.89 -0.98 -0.78
C -0.31 -0.41 -0.06
S -1.41 -1.37 0.66
N 1.13 -1.14 3.08
N 1.44 -0.11 2.46
C -0.43 1.10 -0.11
C -1.50 1.69 0.79
N -0.58 1.44 -1.53
H 0.01 -1.04 -2.75
H -0.21 -2.53 -1.81
H 1.36 -2.16 -2.53
H 1.39 -1.67 -0.10
H 1.58 -0.18 -1.02
H 0.35 -1.58 2.55
H 2.20 0.33 2.99
H 0.55 1.48 0.20
H -1.33 1.43 1.83
H -1.48 2.78 0.70
H -2.49 1.33 0.51
H -1.52 1.22 -1.83
H -0.46 2.44 -1.66

Bond lengths, start to saddle to product (Å; atoms in order): S4-N5 1.72, 2.44, 3.51; N6-H17 1.02, 1.37, 2.90; C7-H17 2.90, 1.31, 1.09